[1,3] hydrogen shift: 25 computed examples (gas phase, no zero-point energy; closed-shell steps only; from a machine-learned potential)

reaction energy, barrier in eV
- C/N=C(/S)COC(F)(F)F → CNC(=S)COC(F)(F)F: -0.79 ± 0.03, 1.17 ± 0.03
- C/N=C(/S)CS(C)(=O)=O → CNC(=S)CS(C)(=O)=O: -0.77 ± 0.03, 1.21 ± 0.03
- CC(F)=C=C(Cl)NO → C/C(F)=C/C(Cl)=N/O: -1.36 ± 0.02, 1.77 ± 0.03
- C/N=C(/N)CCC#N → CNC(=N)CCC#N: -0.14 ± 0.02, 1.91 ± 0.02
- CN[C@H]1S[C@@H](F)CNC1=O → CN[C@H]1S[C@@H](F)CN=C1O: +0.44 ± 0.03, 2.04 ± 0.03
- C/N=C/CS(C)=O → C[N-]/C=C/[S+](C)O: +0.93 ± 0.02, 2.10 ± 0.02
- C/N=C(\C)C(N)=O → C/N=C(\C)C(=N)O: +0.64 ± 0.02, 2.14 ± 0.02
- C/N=C(/[SiH3])CO → CNC(=[SiH2])CO: +0.53 ± 0.02, 2.19 ± 0.02
- CO[SiH2]C(C)=S → CO/[SiH]=C(\C)S: +0.96 ± 0.02, 2.34 ± 0.09
- C/N=C(\C)CC(=O)O → CN/C(C)=C/C(=O)O: -0.13 ± 0.02, 2.36 ± 0.03
- C=C(NC)NC(CN)CS → CN/C(C)=N\C(CN)CS: -0.28 ± 0.03, 2.46 ± 0.03
- C/N=C/CC(N)=O → CN/C=C\C(N)=O: -0.26 ± 0.02, 2.50 ± 0.02
- CC(=S)C1C=CCC1 → C=C(S)C1C=CCC1: +0.15 ± 0.02, 2.56 ± 0.03
- C/N=C(/CF)C[SiH3] → CN/C(=C/F)C[SiH3]: +0.22 ± 0.02, 2.72 ± 0.02
- C/N=C/CC(F)(F)F → CN/C=C/C(F)(F)F: +0.06 ± 0.02, 2.73 ± 0.02
- C#CC/C(C)=N\C → C#CCC(=C)NC: +0.04 ± 0.02, 2.84 ± 0.02
- C/N=C(\CO)CC(C)C → CN/C(=C\C(C)C)CO: +0.15 ± 0.03, 2.84 ± 0.03
- C/N=C(\CS)CCO → CN/C(=C/CO)CS: +0.25 ± 0.02, 2.95 ± 0.02
- CCN(C)C(=N)CN → CC[NH+](C)/C([NH-])=C/N: +1.94 ± 0.02, 2.99 ± 0.02
- CNC1=CPCCC1 → C[NH2+]C1=[C-]PCCC1: +2.69 ± 0.02, 3.03 ± 0.02
- C/N=C(/C)Br → C=C(Br)NC: +0.48 ± 0.02, 3.08 ± 0.02
- CC(C)CC1=NCC(=O)SN1 → CC(C)CC1=NC=C(O)SN1: +0.75 ± 0.03, 3.11 ± 0.03
- CC(NCN)C(N)=O → C/C(NCN)=C(/N)O: +1.02 ± 0.02, 3.13 ± 0.02
- CNC(N)C(=O)[SiH2]O → CN/C(N)=C(\O)[SiH2]O: +0.04 ± 0.02, 3.31 ± 0.02
- C/N=C(/CCF)C(F)F → C=NC(CCF)C(F)F: -0.10 ± 0.03, 3.51 ± 0.03